Loss of methane: 15 computed examples (gas phase, no zero-point energy; products apart; closed-shell steps only)

barrier, reaction energy in kJ/mol
COC(F)CCC(C)=O → C.COC(F)CC=C=O: 390 ± 3, 115 ± 3
CN(C)[Si](C)(C)O → C.C=[Si](O)N(C)C: 369 ± 2, 223 ± 2
CC1CCC(O)=C1S → C.OC1=CCC=C1S: 345 ± 2, 88 ± 2
C=C1CCN=C1B(C)C → C.C=C1CC=[N+]2[B-](C)=C12: 389 ± 3, 188 ± 3
CC(F)S → C.FC=S: 391 ± 8, 78 ± 1
CC(=O)NC(C)F → C.CC(=O)/N=C\F: 445 ± 2, 116 ± 2
CC(=O)NC(F)COC(C)=O → C.CC(=O)N1C(=O)OCC1F: 406 ± 3, 25 ± 3
CC(=O)NC(F)COC(C)=O → C.CC(=O)OCC(F)N=C=O: 373 ± 3, 80 ± 3
CC(C)C(C)F → C.C=CC(C)F: 397 ± 9, 98 ± 2
CSCCF → C.F/C=C\S: 377 ± 8, 78 ± 1
C[Si](C)(C)/C=N/OC(=O)CC#N → C.C[Si](C)=C=NOC(=O)CC#N: 395 ± 4, 244 ± 4
CSC1=C(O)NNCC1 → C.O=C1NNCCC1=S: 233 ± 3, 30 ± 3
C[Si](C)(C)CCF → C.C=[Si](C)CCF: 401 ± 2, 219 ± 2
COC(F)CC(C)=O → C.O=C1COC(F)C1: 395 ± 2, 19 ± 2
CC[C@](C)(S)[C@@H](C)Cl → C.CCC(=S)C(C)Cl: 367 ± 9, 75 ± 2